CN(C)C1=CC1 with 10 partners: lowest computed barriers found (gas phase, electronic energies; relative to separate molecules; from a machine-learned potential, ±3 kJ/mol)

| partner | products | barrier (kJ/mol) | reaction energy (kJ/mol) |
|---|---|---|---|
| hydrogen bromide | CN(C)C1(Br)CC1 | -21 | -190 |
| hydrogen chloride | CN(C)C1(Cl)CC1 | -9 | -179 |
| formic acid | CN(C)C1(OC=O)CC1 | 0 | -157 |
| formonitrile oxide | CN(C)[C@@]12C[C@@H]1C=NO2 | 22 | -296 |
| 1,3-butadiene | CN(C)[C@@]12CC=CC[C@@H]1C2 | 64 | -272 |
| 2-methoxybutadiene | COC1=CC[C@@]2(N(C)C)C[C@H]2C1 | 76 | -273 |
| hydrogen cyanide | CN(C)C1=CC1C=N | 84 | -57 |
| pyrrole | CN(C)C1(n2cccc2)CC1 | 85 | -188 |
| hydroxylamine | CN(C)C1(ON)CC1 | 113 | -168 |
| methanol | COC1(N(C)C)CC1 | 116 | -163 |